Lowest calculated barriers found (gas phase, electronic energies; reactants and products apart; closed-shell steps only)

From O[C@H](Cl)[C@@H]1CN1

| product | reaction energy (kcal/mol) | barrier (kcal/mol) | kind |
|---|---|---|---|
| Cl.O=CC1CN1 | 9.5 ± 0.4 | 34.0 ± 0.4 | loss of hydrogen chloride |
| Cl.O/C=C1\CN1 | 32.0 ± 0.4 | 56.8 ± 0.4 | loss of hydrogen chloride |
| O[C@H]1CN[C@@H]1Cl | -1.6 ± 0.4 | 60.5 ± 0.4 |  |
| C=NCC(O)Cl | -10.2 ± 0.4 | 68.9 ± 0.4 |  |
| C1CN1.O=CCl | 15.2 ± 0.4 | 76.2 ± 0.4 |  |
| Cl/C=C1/CN1.O | 26.8 ± 0.4 | 88.8 ± 0.4 | loss of water |

---

From C/C(N)=N/O.C/C=C(\C)SN

| product | reaction energy (kcal/mol) | barrier (kcal/mol) | kind |
|---|---|---|---|
| CC[C@](C)(SN)[C@](C)(N)N=O | 1.7 ± 0.8 | 33.7 ± 0.8 | addition |
| C[C@@H](SN)[C@@H](C)[C@](C)(N)N=O | 3.4 ± 0.8 | 41.7 ± 0.8 | addition |
| CCC(C)(SN)N(O)C(C)=N | -1.1 ± 0.8 | 43.9 ± 0.8 | addition |

---

From C[C@H]1[C@@H]2C[C@@](S)(S2)[C@@H]1C

| product | reaction energy (kcal/mol) | barrier (kcal/mol) | kind |
|---|---|---|---|
| C[C@H]1[C@@H](S)CC(=S)[C@@H]1C | -8.4 ± 0.6 | 48.2 ± 0.6 |  |
| C[C@@H]1[C@@H](C)C(=S)S[C@H]1C | -19.8 ± 0.6 | 66.5 ± 0.6 |  |
| CC[C@@H](C)[C@@H]1CC(=S)S1 | -2.8 ± 0.6 | 69.8 ± 0.6 |  |

---

From C[Si]1(N=O)CC1.NNC1CCO1

| product | reaction energy (kcal/mol) | barrier (kcal/mol) | kind |
|---|---|---|---|
| C[Si]1(N(O)NNC2CCO2)CC1 | -18.7 ± 2.2 | 26.5 ± 2.2 | addition |

---

From N#CCN.[CH2-][S+](C)C

| product | reaction energy (kcal/mol) | barrier (kcal/mol) | kind |
|---|---|---|---|
| [CH2-][S+](C)CC(=N)CN | -10.4 ± 0.6 | 18.9 ± 0.6 | addition |
| CNCC#N.CSC | -46.4 ± 0.6 | 32.0 ± 0.6 |  |
| C[S+](C)C/N=[C-]\CN | 46.6 ± 0.6 | 48.0 ± 0.6 | addition |

---

From C/C=C(/C#CNN)C(C)=O

| product | reaction energy (kcal/mol) | barrier (kcal/mol) | kind |
|---|---|---|---|
| CC1=C2C(=C(NN)O1)C2C | 29.8 ± 0.7 | 58.1 ± 0.7 |  |
| CCC(=C=C=NN)C(C)=O | -6.5 ± 0.7 | 64.9 ± 0.7 | [1,5] hydrogen shift |
| CC1=C(C#CNN)CCO1 | -1.0 ± 0.7 | 66.3 ± 0.7 |  |

---

From C[C@]12[C@@H](O)[C@@H]1[C@@]2(Br)C#N

| product | reaction energy (kcal/mol) | barrier (kcal/mol) | kind |
|---|---|---|---|
| CC(/C=C(/Br)C#N)=C\O | -28.2 ± 0.6 | 37.8 ± 0.6 |  |
| CC(/C=C/O)=C(\Br)C#N | -30.5 ± 0.6 | 40.9 ± 0.6 |  |
| C[C@@]1(C=O)C[C@@]1(Br)C#N | -23.7 ± 0.6 | 57.0 ± 2.1 |  |
| C[C@H]1[C@H](C=O)[C@@]1(Br)C#N | -22.8 ± 0.6 | 57.4 ± 2.1 |  |
| C=C1[C@@H](C(Br)=C=N)[C@@H]1O | 25.4 ± 0.6 | 63.1 ± 0.6 |  |

---

From CC1=C([O-])C(=[NH2+])CC1

| product | reaction energy (kcal/mol) | barrier (kcal/mol) | kind |
|---|---|---|---|
| CC1=C(O)C(=N)CC1 | -14.9 ± 0.6 | 5.8 ± 0.6 | [1,4] hydrogen shift |
| C=C(C)C(=O)C(=C)N | 1.7 ± 0.6 | 33.0 ± 0.6 | ring opening |
| C=C1CCC(N)=C1O | -5.2 ± 0.6 | 37.8 ± 0.6 | [1,4] hydrogen shift |
| CC1CC=C(N)C1=O | -19.6 ± 0.6 | 60.4 ± 0.6 | hydrogen shift |